[1,5] shift of a group: 10 computed examples (gas phase, electronic energies; closed-shell steps only; ±0.7 kcal/mol)

barrier, reaction energy in kcal/mol
CCC/C(C[SiH3])=C(\N)C=O → C=C(CCC)/C(N)=C\O[SiH3]: 24.2, -3.6
CC/C(CO)=C(/C)C(C)=C=O → C=C(CC)/C(C)=C(/C)C(=O)O: 59.5, -26.3
CP1C=C(C=O)CC[SiH2]1 → C/P=C/C1=CO[SiH2]CC1: 66.6, -9.9
CC/C(CO)=C(/C)C(C)=C=O → C=C(CO)/C(C)=C(/C)C(C)=O: 55.8, -6.0
C#CC(=C=C(C)SC)C=S → C#C/C(C#CC)=C/SSC: 30.7, -4.1
C[C@H]([SiH3])[C@@H]1C(F)=CC=C1CCl → C[C@H]([SiH3])[C@@]1(CCl)C=CC(F)=C1: 45.9, 1.4
C=C1C(=O)C=NC=C(C)C1Cl → C=C1C=C(C)C=NC(Cl)C1=O: 22.7, -5.0
C#C/N=C(/C)C(C)C → CC=C=N/C(C)=C/C: 78.2, -8.1
CC/C=C\C#CN=O → C=CC=C=C(C)N=O: 71.6, -12.8
CN/C(=C(/N)C=O)C(C)N → CO/C=C(/N)C(=N)C(C)N: 78.5, 13.3